Computed reactions and their energies (gas phase, electronic energies; products apart; from a machine-learned potential, ±0.6 kcal/mol)

C=C(CC(N)=O)C(O)=S
- C=C(CC(N)=O)C(=O)S: reaction energy -0.3 kcal/mol
- C=C1CC(N)(O)SC1=O: reaction energy +6.0 kcal/mol
- C=C(CC(=N)O)C(O)=S: reaction energy +12.3 kcal/mol
- CC1(CC(N)=O)SC1=O: reaction energy +3.5 kcal/mol
- C=C1CC(=N)OC1(O)S: reaction energy +21.1 kcal/mol
- C=C(/C=C(\N)O)C(O)=S: reaction energy +24.3 kcal/mol
- C=C(C)C(O)=S.N=C=O: reaction energy +15.7 kcal/mol